Loss of acetone, calculated barrier and reaction energy (gas phase, no zero-point energy; products apart; closed-shell steps only; machine-learned potential, ±0.02 eV)

barrier, reaction energy in eV
CC(C)(O)C(=S)CS → CC(C)=O.S=CCS: 3.94, 0.65
C=CNCOC(=C)C → C=CN=C.CC(C)=O: 1.61, 0.23
CC(N)CC(C)(C)O → CC(C)=O.CC(C)N: 3.70, 0.38
CC(C)(O)OCSN → CC(C)=O.NSCO: 1.43, 0.46
CC(C)(O)CCC=O → CC(C)=O.CCC=O: 3.87, 0.48